Isomers by computed energy, kJ/mol (gas phase, electronic energies; best shapes found; from a machine-learned potential)

CC#C/C(=N\N)PCCl < CC#C/C(NN)=P\CCl < CC=C=C(N=N)PCCl < CC#C[C]N(N)PCCl < CC=C=C([N-]N)/[PH+]=C/Cl
0, 16 ± 3, 30 ± 3, 150 ± 3, 217 ± 9